Calculated barriers (gas phase, electronic energies; relative to separate molecules; closed-shell steps only; machine-learned potential, ±0.6 kcal/mol)

product, barrier (kcal/mol)

N#COc1ncon1.N=C1CCNO1
N=C(NC1=CCNO1)Oc1ncon1	23.8

---

C=NC[Si@@H](N)[C@@H](O)C1=CCC1
C=CC(=C)[C@H](O)[Si@H](N)CN=C	34.8
C1=CCC1.C=NC[SiH](N)C=O	98.6

---

C[C@H](C(N)=O)[C@@H](C)O
C[C@H](C(=N)O)[C@@H](C)O	48.8
C[C@H]1O[C@@](N)(O)[C@H]1C	52.5
C/C(=C(/N)O)C(C)O	68.7
C=CC(C)C(N)=O.O	72.8
CCC(C)O.N=C=O	87.9
C.CC(C=O)C(N)=O	88.0
CC=O.CCC(N)=O	90.9

---

C[C@@H]1CO[C@](C)(CN)O1
C=C(CN)OCC(C)O	65.1
C[C@@H]1CO[C@@](C)(O)CN1	73.3
C/C(=C/N)OC(C)CO	75.9
CC(=O)CN.CC(C)=O	82.8